Computed reactant, transition state and product (gas phase, no zero-point energy; ±0.6 kcal/mol)

CON1CPCC1C → CC1CPC=N1.CO (loss of methanol)

Start (Å)
C 0.140 -2.448 0.618
O -0.016 -1.066 0.867
N 0.679 -0.347 -0.175
C 1.733 0.403 0.512
P 0.958 1.909 1.363
C -0.634 1.588 0.471
C -0.285 0.641 -0.682
C -1.484 -0.017 -1.333
H -0.378 -2.958 1.427
H 1.192 -2.733 0.619
H -0.304 -2.722 -0.340
H 2.220 -0.257 1.222
H 2.463 0.724 -0.229
H 1.450 2.859 0.436
H -1.077 2.518 0.118
H -1.335 1.106 1.150
H 0.278 1.203 -1.434
H -2.154 0.748 -1.724
H -1.176 -0.660 -2.155
H -2.032 -0.612 -0.605

Saddle point (Å), 52.5 kcal/mol above the start
C 0.283 -2.607 0.593
O -0.028 -1.262 0.845
N 0.837 -0.043 -0.493
C 1.622 0.434 0.539
P 1.082 2.066 1.211
C -0.574 1.701 0.483
C -0.294 0.842 -0.752
C -1.486 0.101 -1.311
H 0.132 -3.189 1.504
H 1.320 -2.721 0.259
H -0.384 -3.002 -0.174
H 1.020 -0.455 1.245
H 2.670 0.160 0.481
H 1.530 2.865 0.122
H -1.115 2.612 0.231
H -1.159 1.131 1.206
H 0.124 1.502 -1.528
H -2.256 0.806 -1.623
H -1.194 -0.500 -2.170
H -1.894 -0.557 -0.545

Product (Å), -26.8 kcal/mol from the start
C 0.625 -3.065 -1.010
O 0.328 -2.708 0.320
N 0.688 0.179 0.455
C 1.548 0.915 1.036
P 1.197 2.730 1.125
C -0.500 2.322 0.520
C -0.431 0.935 -0.130
C -1.721 0.146 0.001
H 0.333 -4.104 -1.147
H 1.691 -2.976 -1.234
H 0.071 -2.460 -1.734
H 0.530 -1.765 0.420
H 2.432 0.459 1.471
H 1.792 3.010 -0.133
H -0.882 3.082 -0.158
H -1.155 2.290 1.394
H -0.179 1.042 -1.191
H -2.540 0.681 -0.477
H -1.622 -0.836 -0.456
H -1.967 0.004 1.053

Changing bonds at start, saddle and product (Å; atoms numbered as listed): O2–N3 1.44, 2.01, 2.91; C4–H12 1.09, 1.29, 2.93; O2–H12 2.40, 1.38, 0.97


CC(C)(C)/C=C(/N)C#N → CC(C)(C)CC(=N)C#N ([1,3] hydrogen shift)

Start (Å)
C -1.014 0.269 1.754
C 0.143 0.173 0.754
C 0.783 -1.205 0.868
C 1.187 1.241 1.104
C -0.408 0.507 -0.608
C -0.359 -0.142 -1.781
N -0.828 0.408 -2.990
C 0.241 -1.434 -1.981
N 0.676 -2.476 -2.238
H -1.493 1.249 1.706
H -0.646 0.122 2.769
H -1.769 -0.489 1.549
H 0.081 -2.000 0.622
H 1.112 -1.355 1.898
H 1.653 -1.305 0.223
H 2.029 1.198 0.414
H 1.561 1.082 2.116
H 0.755 2.241 1.054
H -0.908 1.473 -0.645
H -1.234 -0.275 -3.610
H -1.457 1.182 -2.847

Saddle point (Å), 66.7 kcal/mol above the start
C -1.028 0.382 1.793
C 0.042 0.219 0.715
C 0.733 -1.134 0.890
C 1.089 1.328 0.874
C -0.607 0.350 -0.651
C -0.247 -0.340 -1.849
N -0.348 0.522 -2.850
C 0.119 -1.713 -2.064
N 0.379 -2.827 -2.251
H -1.547 1.335 1.680
H -0.578 0.358 2.787
H -1.765 -0.419 1.732
H 0.030 -1.961 0.779
H 1.172 -1.193 1.887
H 1.538 -1.272 0.169
H 1.857 1.246 0.104
H 1.572 1.260 1.850
H 0.625 2.310 0.785
H -1.680 0.533 -0.652
H -0.625 0.161 -3.768
H -0.624 1.320 -1.828

Product (Å), -2.5 kcal/mol from the start
C -0.906 0.596 1.835
C -0.025 0.224 0.646
C 0.576 -1.161 0.881
C 1.093 1.253 0.502
C -0.925 0.240 -0.608
C -0.240 -0.176 -1.875
N 0.254 0.681 -2.681
C -0.168 -1.605 -2.157
N -0.116 -2.733 -2.408
H -1.380 1.567 1.682
H -0.311 0.652 2.747
H -1.690 -0.147 1.989
H -0.198 -1.928 0.923
H 1.115 -1.172 1.828
H 1.282 -1.437 0.098
H 1.721 1.046 -0.363
H 1.725 1.241 1.391
H 0.685 2.258 0.386
H -1.779 -0.418 -0.436
H 0.685 0.226 -3.483
H -1.293 1.253 -0.767

Changing bonds at start, saddle and product (Å; atoms numbered as listed): N7–H21 1.01, 1.33, 2.53; C5–H21 2.56, 1.53, 1.09


Cc1on(F)c(=O)c1Br → CC1=C(Br)C2(F)ON2O1

Start (Å)
C 1.909 -0.038 -0.164
C 0.444 -0.071 0.003
O 0.016 -0.363 1.262
N -1.396 -0.502 1.206
F -1.867 0.429 2.124
C -1.810 -0.015 -0.136
O -2.956 0.161 -0.417
C -0.568 0.110 -0.865
Br -0.459 0.569 -2.655
H 2.158 0.294 -1.168
H 2.348 0.638 0.567
H 2.322 -1.032 0.000

Saddle point (Å), 29.4 kcal/mol above the start
C 1.929 -0.210 -0.073
C 0.463 -0.130 0.020
O -0.081 -0.598 1.299
N -1.330 -0.541 1.368
F -1.889 1.374 0.976
C -1.856 0.046 0.036
O -2.899 -0.316 -0.436
C -0.562 0.273 -0.710
Br -0.529 0.957 -2.412
H 2.232 0.130 -1.060
H 2.395 0.427 0.677
H 2.273 -1.232 0.072

Product (Å), 5.4 kcal/mol from the start
C 1.845 -0.477 -0.218
C 0.447 -0.118 0.088
O -0.050 -0.637 1.268
N -1.384 -0.200 1.446
F -2.565 1.496 0.225
C -1.714 0.483 0.217
O -2.247 -0.772 0.337
C -0.471 0.603 -0.562
Br -0.305 1.514 -2.167
H 2.159 0.020 -1.131
H 2.497 -0.177 0.601
H 1.932 -1.554 -0.348

Bond lengths, start to saddle to product (Å; atoms in order): N4–F5 1.39, 2.03, 2.40; N4–O7 2.35, 2.40, 1.52; F5–C6 2.30, 1.63, 1.32